[1,2] shift of a group, calculated (gas phase, electronic energies; closed-shell steps only)

(reaction energy, barrier; kJ/mol)
CC1=CBC(F)(Cl)N(C)C1>>CC1=C[BH-](F)C(Cl)=[N+](C)C1  -107 ± 3  26 ± 3
CCc1csoso1>>CCC1=CSS(=O)O1  -134 ± 2  36 ± 2
SON1CSO1>>O=S1CN1OS  -128 ± 2  60 ± 9
CC1SON=C/C1=C/Cl>>CC1/C(=C\Cl)C=NS1=O  -120 ± 3  91 ± 9
C=C(CO/C=N/ON)C(=O)Cl>>C=C(CO/C=N/[NH2+][O-])C(=O)Cl  -3 ± 3  124 ± 9
CCC(C)(Br)PC>>CCC(C)=[PH](C)Br  49 ± 2  157 ± 2
C/C=C(\C[SiH3])CC(C)(Cl)PC>>C/C=C(\C[SiH3])CC(C)=[PH](C)Cl  38 ± 3  175 ± 3
CCNPCBr>>C=[PH](Br)NCC  22 ± 2  188 ± 2
CCC1=C(SC)NN1C>>CCC1(SC)[C]NN1C  153 ± 3  232 ± 3
COC1(N)CNOCN1>>COC1(N)C[NH+]([O-])CN1  62 ± 3  240 ± 9
CC1OCSNP1>>CC1OC[NH+]([S-])P1  90 ± 2  254 ± 9
CP1COCC1(N)CNN>>C=P1(C)OCC1(N)CNN  68 ± 3  309 ± 3